Loss of water: 10 computed examples (electronic energies, gas phase; products apart; closed-shell steps only; ±0.6 kcal/mol)

barrier, reaction energy in kcal/mol
- C=C=C(F)C(O)S → C=C=C(F)C=S.O: 41.6, 8.3
- CON(N)C(C)(N)O → CON(N)C(C)=N.O: 48.6, 12.4
- OC1CO/C(=N/Cl)CN1 → Cl/N=C1\CN=CCO1.O: 56.3, 12.1
- C=C(O)C(SCC)C(=O)O → C=C1OC(=O)C1SCC.O: 62.0, 25.4
- CC(C)C(C)(C)C(=N)O → CC(C)C(C)(C)C#N.O: 63.7, 6.2
- CC(C)(O)C(C)(CN)CO → C=C(C)C(C)(CN)CO.O: 68.6, 12.7
- C[C@H](O)[C@@H](O)CCCN → CC(O)/C=C/CCN.O: 68.7, 15.0
- CC(CF)C1(O)CCC1 → CC(CF)=C1CCC1.O: 72.2, 15.6
- C[C@H](CO)C[C@H](S)Br → C=C(C)CC(S)Br.O: 72.4, 10.0
- C=C(O)C(SCC)C(=O)O → C#CC(SCC)C(=O)O.O: 81.2, 35.7